Calculated start, saddle point and product (gas phase, electronic energies; ±2 kJ/mol)

O=C(Cl)N1CC1Cl → ClC1=NC(Cl)CO1 ([1,3] shift of a group)

Start (Å)
O -2.0 -1.0 -0.8
C -1.0 -0.3 -1.1
Cl -0.9 0.7 -2.5
N 0.2 -0.4 -0.5
C 0.3 -0.6 1.0
C 0.8 0.7 0.3
Cl -0.1 2.1 0.5
H 1.0 -1.3 1.3
H -0.6 -0.5 1.5
H 1.9 0.8 0.1

Saddle point (Å), 189 kJ/mol above the start
O -1.5 -0.8 -0.6
C -0.7 -0.2 -1.3
Cl -1.0 0.1 -3.0
N 0.6 0.2 -0.9
C 0.1 -0.5 1.0
C 0.7 0.6 0.5
Cl -0.0 2.2 0.9
H 0.6 -1.5 1.0
H -0.9 -0.5 1.5
H 1.8 0.7 0.6

Product (Å), -51 kJ/mol from the start
O -1.1 -0.8 -0.4
C -0.4 -0.1 -1.4
Cl -0.9 -0.3 -2.9
N 0.6 0.6 -1.1
C -0.3 -0.6 0.8
C 0.7 0.6 0.4
Cl 0.1 2.2 1.0
H 0.2 -1.5 1.0
H -1.0 -0.3 1.6
H 1.7 0.4 0.8

Changing bonds at start, saddle and product (Å; atoms numbered as listed): N4-C5 1.46, 2.16, 2.36; O1-C5 2.92, 2.28, 1.44